Calculated reactions (gas phase, electronic energies; machine-learned potential)

C=[C:1]1[C@:2]2(O)[PH:3][C@:4]12COC → C=[C:1]=[C:4](COC)[C:2](O)=[PH:3] (rearrangement): broken C1–C2, P3–C4; barrier 34.4 ± 2.1 kcal/mol, ΔE = -18.5 ± 0.7 kcal/mol

CO[CH2:4][C@:3]12P[C@@:2]1(O)C2=[CH2:1] → CO/[CH:4]=[C:3]1/P[C:2](O)=C1[CH3:1] (rearrangement): broken C2–C3, C4–H5; formed C1–H5; barrier 46.8 ± 0.6 kcal/mol, ΔE = -36.2 ± 0.6 kcal/mol

C=C1[C@:1]2(O)[PH:2][C@:3]12COC → C=C1[C:1](O)=[P:2][CH:3]1COC (rearrangement): broken C1–C3, P2–H4; formed C3–H4; barrier 47.2 ± 0.6 kcal/mol, ΔE = -39.7 ± 0.6 kcal/mol

COC[C@@:4]12C(=[CH2:1])[C@:2]1(O)[PH:3]2 → COC[C:4]1=[P:3][C:2](O)=C1[CH3:1] (rearrangement): broken C2–C4, P3–H5; formed C1–H5; barrier 60.2 ± 2.1 kcal/mol, ΔE = -16.9 ± 0.6 kcal/mol

C=C1[C@:1]2([OH:2])P[C@:3]12COC → C=C1[C:1](=[O:2])P[CH:3]1COC (rearrangement): broken C1–C3, O2–H4; formed C3–H4; barrier 69.2 ± 0.6 kcal/mol, ΔE = -41.9 ± 0.7 kcal/mol